Computed reactions, easiest found (gas phase, no zero-point energy; products apart; from a machine-learned potential)

reaction, barrier, reaction energy (kcal/mol)
COC(C)(Cl)ON>>C=C(OC)ON.Cl  25 ± 1  24 ± 1
COC(C)(Cl)ON>>COC(C)=O.NCl  59 ± 2  -17 ± 1
COC(C)(Cl)ON>>CC(=O)ON.CCl  63 ± 1  -9 ± 1
COC(C)(Cl)ON>>COC(CCl)ON  70 ± 1  7 ± 1
COC(C)(Cl)ON>>C=C(Cl)OC.NO  71 ± 1  27 ± 1
COC(C)(Cl)ON>>C=C(Cl)ON.CO  78 ± 1  29 ± 1